Reactions found by calculation (gas phase, electronic energies; relative to the pair in contact; products in contact; ±0.03 eV)

C=CC(=O)[O:1][CH3:2].C=[N+]([O-])[O-:3]>>C=CC(=O)[O-:1].C=[N+]([O-])[O:3][CH3:2]
broken O1-C2; formed C2-O3
Ea = 0.92 eV   ΔE 0.04 eV

COC(=O)C=[CH2:1].[O-][N+]([O-])=[CH2:2]>>COC(=O)C=[CH-:1].O=[N+]([O-])[CH3:2]
broken C1-H3; formed H3-C2
Ea = 1.31 eV   ΔE 1.27 eV